Lowest calculated barriers found (gas phase, electronic energies; reactants and products apart; closed-shell steps only)

reactant: C/N=C/CC=S.C=CSCCF
product: CN(/C=C\C=S)CCSCCF
barrier: 138 ± 4 kJ/mol
reaction energy: -98 ± 4 kJ/mol

reactant: C/N=C/CC=S.C=CSCCF
product: C=NC(CC=S)CCSCCF
barrier: 140 ± 4 kJ/mol
reaction energy: -92 ± 4 kJ/mol

reactant: C/N=C/CC=S.C=CSCCF
product: C/N=C/CCC(C=S)SCCF
barrier: 267 ± 4 kJ/mol
reaction energy: -108 ± 4 kJ/mol

reactant: C/C=C(C)/C(C)=N\CCl
product: C=N/C(C)=C(/C)C(C)Cl
barrier: 118 ± 3 kJ/mol
reaction energy: -7 ± 3 kJ/mol

reactant: C/C(=C\Br)NN
product: C/C(CBr)=[NH+]/[NH-]
barrier: 168 ± 2 kJ/mol
reaction energy: 42 ± 2 kJ/mol

reactant: C/C(=C\Br)NN
product: C/C(CBr)=N\N
barrier: 217 ± 2 kJ/mol
reaction energy: -50 ± 2 kJ/mol

reactant: C=CC[C@H](Br)[C@H](F)CC
product: Br.C=CC/C=C(\F)CC
barrier: 244 ± 3 kJ/mol
reaction energy: 83 ± 3 kJ/mol

reactant: C=CC[C@H](Br)[C@H](F)CC
product: C=CCC(Br)/C=C/C.F
barrier: 249 ± 3 kJ/mol
reaction energy: 57 ± 3 kJ/mol

reactant: C=CC[C@H](Br)[C@H](F)CC
product: C=CC/C(Br)=C/CC.F
barrier: 264 ± 3 kJ/mol
reaction energy: 61 ± 3 kJ/mol

reactant: C=CC[C@H](Br)[C@H](F)CC
product: C=CC.CC/C(F)=C\Br
barrier: 275 ± 3 kJ/mol
reaction energy: 112 ± 3 kJ/mol

reactant: C=CC[C@H](Br)[C@H](F)CC
product: CC[C@]1(F)[C@@H](C)C[C@@H]1Br
barrier: 409 ± 3 kJ/mol
reaction energy: -6 ± 3 kJ/mol

reactant: C=CC[C@H](Br)[C@H](F)CC
product: CC[C@]1(F)CCC[C@@H]1Br
barrier: 432 ± 3 kJ/mol
reaction energy: -86 ± 3 kJ/mol

reactant: C=CC[C@H](Br)[C@H](F)CC
product: F[C@@H]1CCCCC[C@@H]1Br
barrier: 433 ± 3 kJ/mol
reaction energy: -63 ± 3 kJ/mol